Lowest calculated barriers found (gas phase, no zero-point energy; products apart, ions in contact; closed-shell steps only)

# C[Si](C)(C)C(Cl)CCF

| product | reaction energy (kJ/mol) | barrier (kJ/mol) | kind |
|---|---|---|---|
| C[Si](C)(C)/C=C/CF.Cl | 85 ± 3 | 232 ± 3 | loss of hydrogen chloride |
| CC(CCF)[Si](C)(C)Cl | -119 ± 3 | 248 ± 3 |  |
| C=CC(Cl)[Si](C)(C)C.F | 55 ± 3 | 264 ± 3 | loss of hydrogen fluoride |
| C=[Si](C)C.FCCCCl | 221 ± 3 | 384 ± 3 |  |
| C=C.C[Si](C)(C)C(F)Cl | 125 ± 3 | 444 ± 3 | loss of ethylene |

# OCCCCCl

| product | reaction energy (kJ/mol) | barrier (kJ/mol) | kind |
|---|---|---|---|
| C1CCOC1.Cl | 45 ± 2 | 224 ± 2 | loss of hydrogen chloride |
| C=CCCO.Cl | 77 ± 2 | 238 ± 2 | loss of hydrogen chloride |
| C=CCCCl.O | 52 ± 2 | 297 ± 2 | loss of water |
| CCCC(O)Cl | -22 ± 2 | 341 ± 2 |  |
| C=CCCl.CO | 116 ± 2 | 371 ± 9 | loss of methanol |
| O=CCCCCl.[H][H] | 98 ± 2 | 384 ± 2 | loss of hydrogen |
| C=O.CCCCl | 77 ± 2 | 389 ± 2 | loss of formaldehyde |
| C=CCO.CCl | 110 ± 2 | 390 ± 9 | loss of chloromethane |
| O/C=C\CCCl.[H][H] | 132 ± 2 | 465 ± 2 | loss of hydrogen |

# O=C(F)C#CCl

| product | reaction energy (kJ/mol) | barrier (kJ/mol) | kind |
|---|---|---|---|
| O=C=C=C(F)Cl | 13 ± 2 | 235 ± 2 | [1,3] shift of a group |
| O=C1C(F)=C1Cl | 87 ± 2 | 249 ± 2 |  |

# CCC(Cl)CCO

| product | reaction energy (kJ/mol) | barrier (kJ/mol) | kind |
|---|---|---|---|
| CC/C=C/CO.Cl | 87 ± 2 | 233 ± 2 | loss of hydrogen chloride |
| C/C=C/CCO.Cl | 80 ± 2 | 236 ± 2 | loss of hydrogen chloride |
| C=CC(Cl)CC.O | 56 ± 2 | 295 ± 2 | loss of water |
| CCC(CO)CCl | 14 ± 2 | 319 ± 2 |  |
| C=O.CCC(C)Cl | 78 ± 2 | 395 ± 2 | loss of formaldehyde |

# CB(O)C(C)(C)CC(C)N

| product | reaction energy (kJ/mol) | barrier (kJ/mol) | kind |
|---|---|---|---|
| C/C=C/C(C)(C)B(C)O.N | 51 ± 3 | 308 ± 3 | loss of ammonia |
| C.CB(O)C(C)(C)CC=N | 60 ± 3 | 365 ± 9 | loss of methane |
| CB(O)C(C)(C)C.CC=N | 71 ± 3 | 427 ± 3 |  |
| C=CN.CB(O)C(C)(C)C | 84 ± 3 | 463 ± 3 |  |

# CO/C=C(/Cl)N(C)C

| product | reaction energy (kJ/mol) | barrier (kJ/mol) | kind |
|---|---|---|---|
| [CH2-]/[N+](C)=C(/Cl)COC | 107 ± 2 | 213 ± 2 | [1,4] hydrogen shift |
| CC([O-])C(Cl)=[N+](C)C | 80 ± 2 | 283 ± 3 | [1,2] shift of a group |
| CO/C(=C/Cl)N(C)C | -18 ± 2 | 332 ± 3 |  |
| CCl.CN=C=COC | 107 ± 2 | 360 ± 2 | loss of chloromethane |

# NON1CC1=C=O

| product | reaction energy (kJ/mol) | barrier (kJ/mol) | kind |
|---|---|---|---|
| O=C([NH2+][O-])C1=NC1 | -86 ± 2 | 31 ± 2 | [2,3] sigmatropic shift |
| N/C([O-])=C1/C[N+]1=O | -220 ± 2 | 138 ± 2 | [1,4] shift of a group |

# C=C(CC([O-])C(=O)OC)OC

| product | reaction energy (kJ/mol) | barrier (kJ/mol) | kind |
|---|---|---|---|
| COC(=O)C1C[C-](OC)CO1 | 105 ± 2 | 142 ± 2 | ring closure (ring of 5) |
| C=C([CH-]C(O)C(=O)OC)OC | 41 ± 2 | 148 ± 2 | [1,3] hydrogen shift |
| C=C(CC(OC)C(=O)[O-])OC | -97 ± 2 | 169 ± 2 | [1,4] shift of a group |
| C=C([O-])OC.C=CC(=O)OC | -38 ± 2 | 210 ± 2 |  |
| C=C(C/C(O)=C(\[O-])OC)OC | 33 ± 2 | 217 ± 2 | [1,2] hydrogen shift |
| C=C([O-])CC(OC)C(=O)OC | -51 ± 2 | 234 ± 2 | [1,5] shift of a group |

# ClCCCc1cccs1

| product | reaction energy (kJ/mol) | barrier (kJ/mol) | kind |
|---|---|---|---|
| C=CCc1cccs1.Cl | 83 ± 3 | 263 ± 3 | loss of hydrogen chloride |
| Cl[S+]1C=CC2CCC[C-]21 | 152 ± 3 | 340 ± 3 |  |
| ClC[C@@H]1C[C@]12C=CCS2 | 124 ± 3 | 369 ± 3 |  |
| ClCCCc1cc[c-][sH+]1 | 347 ± 3 | 381 ± 3 | [1,2] hydrogen shift |
| ClCC/C=C1\C=CCS1 | 67 ± 3 | 401 ± 3 | [1,5] hydrogen shift |
| C=C=CC(=S)CCCCl | 185 ± 3 | 456 ± 3 |  |
| ClC1CCC12C=C[CH-][SH+]2 | 330 ± 3 | 464 ± 3 |  |

# NC(N)C1(S)NCNN1

| product | reaction energy (kJ/mol) | barrier (kJ/mol) | kind |
|---|---|---|---|
| NC(N)C1([S-])NNC[NH2+]1 | 45 ± 3 | 129 ± 3 | [1,3] hydrogen shift |
| NC(N)C1([S-])NCN[NH2+]1 | 40 ± 3 | 134 ± 3 | [1,3] hydrogen shift |
| N.N=CC1(S)NCNN1 | 74 ± 3 | 267 ± 3 | loss of ammonia |
| C=NNC(N)(S)C(N)N | 21 ± 3 | 286 ± 3 |  |
| NCNNC(S)=C(N)N | 27 ± 3 | 329 ± 3 |  |

# NC(=O)CCC(Cl)c1ccccc1

| product | reaction energy (kJ/mol) | barrier (kJ/mol) | kind |
|---|---|---|---|
| N=C(O)CCC(Cl)c1ccccc1 | 50 ± 4 | 200 ± 4 | [1,3] hydrogen shift |
| CCC(Cl)c1ccccc1.N=C=O | 72 ± 4 | 362 ± 4 | loss of isocyanic acid |

# C=C(CN)CC[O-]

| product | reaction energy (kJ/mol) | barrier (kJ/mol) | kind |
|---|---|---|---|
| C=C([CH-]N)CCO | 44 ± 2 | 83 ± 2 | [1,5] hydrogen shift |
| [CH-]=C(CN)CCO | 94 ± 2 | 100 ± 2 | [1,5] hydrogen shift |
| NC[C-]1CCOC1 | 114 ± 2 | 134 ± 2 | ring closure (ring of 5) |
| C=C([CH-]CO)CN | 43 ± 2 | 144 ± 2 | [1,3] hydrogen shift |
| C=C(CN)C[CH-]O | 180 ± 2 | 285 ± 2 | [1,2] hydrogen shift |